Isomers, calculated energies in kcal/mol (electronic energies, gas phase; best shapes found; ±0.5 kcal/mol)

isomer,energy
C=C1OCC[SiH2]1,0
C=C[SiH2]C(C)=O,2
C=C[SiH2]C(=C)O,8
CC(=O)[SiH]1CC1,8
C=C/[SiH]=C(/C)O,28
CC1OCC=[SiH]1,30

isomer,energy
FC1=NC[SiH2]C1,0
FCC1N=C[SiH2]1,31
F[C@@H]1[C@H]2[SiH2]CN12,44

isomer,energy
CC/C=C(/C=O)CS,0
CC/C(C=O)=C\CS,2
CCC1=CC1(O)CS,37
CCC1=C(CS)C1O,39

isomer,energy
C[C@@H]1CC[C@](C)(F)C1,0
CCC(C)/C=C(/C)F,17
C[C@@H]1CC[C@@H]1[C@@H](C)F,23
C[C@@H](F)C1[C@H](C)[C@H]1C,24

isomer,energy
C/C=C(\CCC)C(C)=O,0
C/C=C1\CCCOC1C,7
C/C=C(/CC)CCC=O,10

isomer,energy
N#CC1=[PH]2OC12,0
N#CC(=P)C=O,1
O=CC#CN=P,36
C1=C=NPOC=1,40
O=CC1=[PH]2N=C12,47